Calculated reaction path (gas phase, electronic energies; ±0.6 kcal/mol)

C[SiH2]C(C)(N)C#CCl → C[SiH2]C(Cl)=C=C(C)N ([1,3] shift of a group)

Start (Å)
C 1.383 1.905 0.975
Si 0.690 1.050 -0.524
C -0.415 -0.415 -0.017
C 0.353 -1.372 0.895
N -1.542 0.148 0.749
C -0.840 -1.115 -1.237
C -1.189 -1.652 -2.261
Cl -1.666 -2.388 -3.645
H 0.576 2.202 1.643
H 1.937 2.797 0.684
H 2.063 1.254 1.525
H 1.767 0.533 -1.394
H -0.161 1.975 -1.306
H -0.291 -2.204 1.190
H 0.675 -0.851 1.795
H 1.222 -1.785 0.386
H -2.140 -0.606 1.070
H -2.114 0.726 0.146

Saddle point (Å), 43.2 kcal/mol above the start
C 1.091 1.727 0.634
Si 0.580 0.866 -0.958
C -0.639 -0.671 0.248
C 0.345 -1.515 1.009
N -1.574 0.030 1.041
C -0.781 -0.783 -1.103
C -0.566 -0.583 -2.353
Cl -1.144 -1.483 -3.690
H 0.240 2.174 1.148
H 1.758 2.536 0.320
H 1.641 1.102 1.336
H 1.817 0.286 -1.502
H -0.098 1.941 -1.695
H -0.169 -2.387 1.423
H 0.777 -0.952 1.836
H 1.145 -1.864 0.361
H -1.623 -0.319 1.985
H -2.491 0.097 0.628

Product (Å), -17.5 kcal/mol from the start
C 1.329 2.032 -0.127
Si 0.927 1.331 -1.800
C -0.854 -0.998 0.795
C -0.007 -1.966 1.564
N -1.928 -0.454 1.514
C -0.559 -0.640 -0.439
C -0.164 -0.168 -1.588
Cl -0.654 -0.957 -3.099
H 0.419 2.319 0.399
H 1.966 2.913 -0.220
H 1.853 1.295 0.483
H 2.149 0.915 -2.519
H 0.208 2.312 -2.639
H -0.602 -2.825 1.878
H 0.384 -1.482 2.458
H 0.820 -2.322 0.956
H -2.377 -1.123 2.121
H -2.604 0.022 0.937

Changing bonds at start, saddle and product (Å; atoms numbered as listed): Si2–C3 1.90, 2.30, 3.92; Si2–C7 3.72, 2.31, 1.87


C=C(NC)N(C)N → C=C([N-]C)[NH+](C)N ([1,3] hydrogen shift)

Start (Å)
C 0.922 0.889 0.766
C 0.304 -0.067 0.059
N 0.926 -1.058 -0.665
C 2.337 -1.292 -0.475
N -1.124 -0.145 -0.078
C -1.680 1.019 -0.752
N -1.718 -0.378 1.199
H 0.344 1.666 1.243
H 1.993 0.914 0.886
H 0.341 -1.868 -0.780
H 2.905 -0.433 -0.832
H 2.634 -2.160 -1.056
H 2.597 -1.458 0.576
H -1.586 1.934 -0.154
H -1.162 1.163 -1.699
H -2.736 0.838 -0.954
H -2.654 -0.720 1.025
H -1.806 0.502 1.708

Saddle point (Å), 44.1 kcal/mol above the start
C 0.932 1.052 0.923
C 0.462 0.011 0.204
N 0.933 -1.043 -0.471
C 2.348 -1.291 -0.518
N -0.981 -0.214 -0.051
C -1.609 0.824 -0.874
N -1.689 -0.529 1.151
H 0.258 1.784 1.342
H 1.989 1.167 1.096
H -0.432 -1.184 -0.612
H 2.888 -0.446 -0.964
H 2.543 -2.174 -1.120
H 2.761 -1.457 0.482
H -1.666 1.759 -0.316
H -1.001 0.966 -1.763
H -2.608 0.499 -1.156
H -2.663 -0.655 0.901
H -1.627 0.280 1.763

Product (Å), 29.2 kcal/mol from the start
C 0.663 1.262 0.451
C 0.423 -0.001 -0.014
N 1.113 -1.068 -0.328
C 2.540 -0.887 -0.185
N -1.024 -0.394 -0.165
C -1.888 0.551 -0.892
N -1.648 -0.762 1.088
H -0.127 1.983 0.589
H 1.676 1.576 0.642
H -0.914 -1.262 -0.698
H 2.907 -0.044 -0.783
H 3.057 -1.788 -0.508
H 2.822 -0.685 0.856
H -1.984 1.457 -0.305
H -1.412 0.776 -1.839
H -2.861 0.088 -1.029
H -1.468 0.039 1.690
H -1.040 -1.495 1.449

Changing bonds at start, saddle and product (Å; atoms numbered as listed): N3–H10 1.01, 1.38, 2.07; N5–H10 2.37, 1.25, 1.02


CC(OC=N)C(=O)CO → C/C(OC=N)=C(/O)CO

Start (Å)
C 1.813 -0.989 0.471
C 0.686 0.023 0.452
O 1.271 1.280 0.125
C 0.418 2.313 0.121
N -0.809 2.181 0.402
C -0.349 -0.378 -0.588
O -0.213 -0.124 -1.762
C -1.536 -1.174 -0.107
O -2.318 -1.614 -1.178
H 1.435 -1.976 0.729
H 2.280 -1.034 -0.510
H 2.560 -0.696 1.206
H 0.197 0.098 1.425
H 0.935 3.229 -0.150
H -1.284 3.073 0.338
H -1.178 -2.026 0.481
H -2.105 -0.525 0.565
H -1.926 -1.215 -1.966

Saddle point (Å), 38.9 kcal/mol above the start
C 1.626 -0.816 -0.649
C 0.282 -0.489 -0.079
O -0.205 -1.604 0.741
C -1.437 -1.892 0.457
N -2.012 -1.238 -0.487
C -0.023 0.756 0.545
O -0.918 0.906 1.386
C 0.715 2.003 0.066
O 0.086 3.146 0.574
H 2.368 -1.035 0.125
H 1.575 -1.673 -1.318
H 1.988 0.029 -1.230
H -1.128 -0.573 -0.848
H -1.888 -2.689 1.033
H -2.949 -1.447 -0.785
H 0.736 2.039 -1.026
H 1.753 1.941 0.414
H -0.576 2.791 1.189

Product (Å), 12.2 kcal/mol from the start
C 1.873 -0.882 -0.162
C 0.494 -0.460 0.211
O -0.140 -1.523 0.885
C -1.363 -1.955 0.595
N -2.177 -1.358 -0.176
C -0.065 0.746 0.053
O -1.320 1.075 0.468
C 0.603 1.923 -0.591
O 0.533 3.061 0.250
H 2.358 -1.331 0.705
H 1.849 -1.633 -0.952
H 2.478 -0.047 -0.499
H -1.902 0.320 0.238
H -1.555 -2.884 1.123
H -3.040 -1.885 -0.251
H 0.098 2.122 -1.542
H 1.653 1.748 -0.790
H -0.379 3.125 0.548

Changing bonds at start, saddle and product (Å; atoms numbered as listed): C2–H13 1.09, 1.61, 2.52; O7–H13 3.22, 2.69, 0.98